C[Si](C)(Cl)CC(F)(F)F with 5 partners: lowest calculated barriers found (electronic energies, gas phase; relative to the pair in contact; products in contact; ±0.03 eV)

| partner | products | barrier (eV) | reaction energy (eV) |
|---|---|---|---|
| hydronium | C[Si](C)(Cl)C[C+](F)F.F.O | 0.52 | 0.31 |
| methanethiolate | CS.C[Si](C)(Cl)[CH-]C(F)(F)F | 0.59 | 0.48 |
| methoxymethyl cation | COCCl.C[Si](C)(F)C[C+](F)F | 0.69 | -0.01 |
| acetylium | CC(=O)F.C[Si](C)(Cl)C[C+](F)F | 0.70 | 0.14 |
| chloride | C[Si](C)(Cl)[CH-]C(F)(F)Cl.F | 2.26 | 1.32 |